Computed reactions and their energies (gas phase, electronic energies; reactants and products apart; ±0.03 eV)

reactant: C[BH-](C)[OH+:2][CH2:1][O:3]c1ccccc1
product: C[BH-](C)[O+:2]=[CH2:1].c1ccc([OH:3])cc1
bonds: broken C1–O3, O2–H4; formed O3–H4
reaction energy: 0.66 eV

reactant: CCCC1=NC(N)=N[CH2:1][O:2]1
product: CCCC(/N=C(/N)N=[CH2:1])=[O:2]
bonds: broken C1–O2
reaction energy: 0.38 eV

reactant: CCC[C:1]1=NC(N)=N[CH2:2]O1
product: CCC[CH:1]1N=C(N)N=[CH:2]O1
bonds: broken C2–H3; formed C1–H3
reaction energy: 0.08 eV

reactant: CCCC1=[N:1]C([NH2:2])=N[CH2:3][O:4]1
product: CCCC([NH:1]C(N=[CH2:3])=[NH:2])=[O:4]
bonds: broken N2–H5, C3–O4; formed N1–H5
reaction energy: 0.19 eV

reactant: CCCC1=NC([NH2:1])=[N:2]CO1
product: CCCC1=NC(=[NH:1])[NH:2]CO1
bonds: broken N1–H3; formed N2–H3
reaction energy: 0.24 eV

reactant: CC[CH2:1]C1=NC([NH2:2])=NCO1
product: CC/[CH:1]=C1/[N-]C([NH3+:2])=NCO1
bonds: broken C1–H3; formed N2–H3
reaction energy: 2.02 eV

reactant: CNC[C@H](C)C1=C[C@@H:1](C)[CH2:2]1
product: CNCC(C)C(/C=[CH:1]/C)=[CH2:2]
bonds: broken C1–C2
reaction energy: -0.35 eV

reactant: C/[N:1]=C/C(=N\[NH2:2])C(=S)N=N
product: C[NH:1]/C=C(\N=[NH:2])C(=S)N=N
bonds: broken N2–H3; formed N1–H3
reaction energy: 0.10 eV

reactant: C/N=C/C(=N\N)[C:1](=[S:2])[N:3]=[NH:4]
product: C/N=C/C(=N\N)[C:1]12[S:2][N:3]1[NH:4]2
bonds: formed C1–N4, S2–N3
reaction energy: 1.47 eV

reactant: C/[N:1]=[CH:2]/C(=N\N)C(N=[NH:4])=[S:3]
product: C[N:1]1[CH:2]2/C(=N\N)C(=N[NH:4]2)[S:3]1
bonds: formed N1–S3, C2–N4
reaction energy: 2.23 eV

reactant: C/N=C/C(=N\[NH2:1])C(N=N)=[S:2]
product: C/N=C/C(N=[NH:1])=C(/N=N)[SH:2]
bonds: broken N1–H3; formed S2–H3
reaction energy: 0.84 eV

reactant: CCC(=S)C[C@H](C)[C@H:1]([CH3:2])[Br:3]
product: CCC(=S)CC(C)[CH:1]=[CH2:2].[BrH:3]
bonds: broken C1–Br3, C2–H4; formed Br3–H4
reaction energy: 1.05 eV

reactant: CCC(=[S:1])[CH2:2][C@@H:3]([C@H](C)Br)[CH3:4]
product: CC(Br)[CH:3]=[CH2:4].CCC([SH:1])=[CH2:2]
bonds: broken C2–C3, C4–H5; formed S1–H5
reaction energy: 1.30 eV

reactant: CCC(=S)C[C@H:1](C)[C@H:2](C)[Br:3]
product: CCC(=S)C/[C:1](C)=[CH:2]\C.[BrH:3]
bonds: broken C1–H4, C2–Br3; formed Br3–H4
reaction energy: 0.91 eV

reactant: CCC(=[S:1])[CH2:2][C@H](C)[C@H](C)Br
product: CC/C([SH:1])=[CH:2]/[C@H](C)[C@H](C)Br
bonds: broken C2–H3; formed S1–H3
reaction energy: 0.15 eV

reactant: CN1OC=C1CCO.N1=N[C:2]1([OH:1])[Br:3]
product: CN1OC=C1CCO.N1=N[C:2]1=[O:1].[BrH:3]
bonds: broken O1–H4, C2–Br3; formed Br3–H4
reaction energy: 0.75 eV